Lowest calculated barriers found (gas phase, electronic energies; reactants and products apart; closed-shell steps only)

**C=C(N)O/C(C)=C/O**
1. C=C=N.CC(=O)CO; reaction energy 10.0 ± 0.6 kcal/mol, Ea = 51.2 ± 0.6 kcal/mol
2. C/C(O)=C\O.C=C=N; reaction energy 24.6 ± 0.6 kcal/mol, Ea = 63.9 ± 0.6 kcal/mol

**OC1N=CN1.ONCCBr**
1. N=CNC=O.ONCCBr; reaction energy -33.1 ± 0.7 kcal/mol, Ea = 20.1 ± 0.7 kcal/mol

**C=C1S[C@H]2O[C@H]2[C@]1(C)O**
1. C=C1SCC(=O)C1(C)O; reaction energy -24.3 ± 0.6 kcal/mol, Ea = 50.2 ± 0.6 kcal/mol
2. C[C@]12O[C@@]1(C)[C@@H]1O[C@@H]1S2; reaction energy 8.4 ± 0.6 kcal/mol, Ea = 59.5 ± 0.7 kcal/mol
3. C[C@@]1(O)C2=[S+][CH-][C@H]1OC2; reaction energy 55.7 ± 0.6 kcal/mol, Ea = 60.2 ± 0.6 kcal/mol
4. C[C@]1(O)[C@H]2[C@@H]3OC[C@@]21S3; reaction energy 50.4 ± 0.6 kcal/mol, Ea = 75.6 ± 0.6 kcal/mol

**CCN(C)C1CCCC1=S**
1. C=CC(C(=C)S)N(C)CC; reaction energy 19.8 ± 0.7 kcal/mol, Ea = 70.0 ± 2.1 kcal/mol

**CCSC(/C=C/Br)=C(\C)F**
1. C=C.CC(F)C(=S)/C=C/Br; reaction energy 27.2 ± 0.7 kcal/mol, Ea = 51.9 ± 0.7 kcal/mol

**CC#C[C@@](C)([C@@H](C)F)[C@H](C)O**
1. C=CF.CC=C=C(C)C(C)O; reaction energy 29.2 ± 0.8 kcal/mol, Ea = 67.0 ± 0.8 kcal/mol
2. CC1=C[C@@](C)([C@@H](C)F)[C@H](C)O1; reaction energy -26.3 ± 0.8 kcal/mol, Ea = 81.3 ± 0.8 kcal/mol
3. C/C=C1\[C@](C)([C@H](C)O)[C@@]1(C)F; reaction energy 8.4 ± 0.8 kcal/mol, Ea = 83.0 ± 2.1 kcal/mol
4. CC#C[C@@H](C)[C@@H](C)F.CC=O; reaction energy 13.6 ± 0.8 kcal/mol, Ea = 94.4 ± 0.8 kcal/mol

**CC1=CBCN1.N=C(N)CCO**
1. C=C1NCB[C@H]1N[C@H](N)CCO; reaction energy 24.4 ± 0.8 kcal/mol, Ea = 65.8 ± 0.8 kcal/mol
2. CC1C[BH-](NC(=[NH2+])CCO)C=N1; reaction energy -15.7 ± 0.8 kcal/mol, Ea = 72.1 ± 0.8 kcal/mol

**C=NC(C)(F)SC**
1. C/N=C(/C)F.C=S; reaction energy 21.1 ± 0.5 kcal/mol, Ea = 40.5 ± 0.5 kcal/mol
2. C/N=C(\C)F.C=S; reaction energy 22.0 ± 0.5 kcal/mol, Ea = 43.9 ± 0.5 kcal/mol
3. C=NC(=C)SC.F; reaction energy 17.5 ± 0.5 kcal/mol, Ea = 57.8 ± 0.5 kcal/mol
4. CSC/N=C(\C)F; reaction energy -4.7 ± 0.5 kcal/mol, Ea = 61.4 ± 2.1 kcal/mol
5. C=[N+](C)C(C)(F)[S-]; reaction energy 24.4 ± 0.5 kcal/mol, Ea = 70.0 ± 0.5 kcal/mol
6. CC1(F)NCCS1; reaction energy -18.1 ± 0.5 kcal/mol, Ea = 84.0 ± 0.5 kcal/mol
7. C=NC(C)=S.CF; reaction energy 21.7 ± 0.5 kcal/mol, Ea = 85.3 ± 0.6 kcal/mol